Computed reactions, easiest found (gas phase, no zero-point energy; reactants and products apart; from a machine-learned potential)

product, barrier, reaction energy (kJ/mol)

**C#CCC(=O)OC.CS**
C#CCC(O)(OC)SC	167 ± 3	+6 ± 3
C#CCC(=O)SC.CO	194 ± 3	+25 ± 3
C=C(CC(=O)OC)SC	212 ± 3	-161 ± 3
C=C(CS)CC(=O)OC	322 ± 9	-165 ± 3
C#CCC(O)(CS)OC	332 ± 3	-7 ± 3